Lowest calculated barriers found (gas phase, electronic energies; products apart; from a machine-learned potential)

{
  "reactant": "COCC#C/N=C(\\[SiH3])C[SiH3]",
  "reactions_kcal_mol": [
    {
      "product": "COCC=C=NC(=[SiH2])C[SiH3]",
      "barrier": 39.6,
      "reaction_energy": 9.5,
      "error": 0.7,
      "type": "[1,5] hydrogen shift"
    },
    {
      "product": "C=C=C/N=C(\\[SiH3])C[SiH3].C=O",
      "barrier": 48.4,
      "reaction_energy": 8.6,
      "error": 0.7,
      "type": "loss of formaldehyde"
    },
    {
      "product": "COCC=C=NC1([SiH3])C[SiH2]1",
      "barrier": 50.7,
      "reaction_energy": 0.9,
      "error": 0.7
    }
  ]
}
{
  "reactant": "ClC1=C2BC(CC1)O2",
  "reactions_kcal_mol": [
    {
      "product": "ClC1=C2[BH-]3C(CC1)[O+]32",
      "barrier": 5.8,
      "reaction_energy": 0.4,
      "error": 0.6,
      "type": "ring closure (ring of 3)"
    },
    {
      "product": "O=C1[C@H]2B[C@]1(Cl)CC2",
      "barrier": 21.8,
      "reaction_energy": -38.0,
      "error": 0.6
    },
    {
      "product": "Cl[C@H]1CC[C@@H]2[B-]3=C1[O+]32",
      "barrier": 61.4,
      "reaction_energy": 35.7,
      "error": 2.1
    }
  ]
}
{
  "reactant": "C=CCOC(C=C)C1CCC1",
  "reactions_kcal_mol": [
    {
      "product": "C=CC.C=CC(=O)C1CCC1",
      "barrier": 46.4,
      "reaction_energy": -2.7,
      "error": 0.5,
      "type": "loss of propene"
    }
  ]
}
{
  "reactant": "C#C/C=C\\COC(C=C)OC",
  "reactions_kcal_mol": [
    {
      "product": "C#C/C=C\\C=O.C/C=C/OC",
      "barrier": 43.2,
      "reaction_energy": 3.0,
      "error": 0.4
    },
    {
      "product": "C=CC=C=COC(C=C)OC",
      "barrier": 67.0,
      "reaction_energy": -1.8,
      "error": 0.6,
      "type": "[1,5] shift of a group"
    }
  ]
}